[1,3] shift of a group, calculated (gas phase, no zero-point energy; closed-shell steps only; from a machine-learned potential)

(barrier, reaction energy; kJ/mol)
FCC#CBr | C=C=C(F)Br | 285 ± 1 | -12 ± 2
CC#CC1CCC1=O | CC1=C=CCCC1=O | 217 ± 1 | 6 ± 1
N=C1OC(Cl)(N=O)S1 | N=C1OC(Cl)=NOS1 | 190 ± 9 | -29 ± 2
C=CCSCOC#CCl | C=CCSCC(Cl)=C=O | 169 ± 3 | -180 ± 3
CC1=CC(N)(Cl)OC1 | CC1(Cl)C=C(N)OC1 | 47 ± 2 | -8 ± 2
BN1SC12CC(=O)O2 | O=C1CC2=[N+]([BH2-]O1)S2 | 116 ± 2 | -6 ± 2
C=C(C)OC(CC)(CO)CBr | CCC(CO)(CBr)CC(C)=O | 291 ± 9 | -99 ± 3